[1,2] shift of a group, calculated barrier and reaction energy (electronic energies, gas phase; closed-shell steps only; machine-learned potential)

(barrier, reaction energy; kJ/mol)
CC(C#N)/C(C#N)=N/C#N>>[C-]#[N+]/C(=N\C#N)C(C)C#N  222 ± 3  71 ± 3
COC(C)(F)P(C)C(O)O>>COC(C)(F)P(C)(O)=CO  272 ± 3  79 ± 3
OSC#CC(F)(F)Cl>>OS[C]C(Cl)=C(F)F  210 ± 2  26 ± 2
C=C(C#N)SC(S)CC>>C=C(C#N)S[SH+][CH-]CC  236 ± 9  165 ± 3
S[C@@H]1CO[C@H]1CBr>>BrCC1OC[CH-][SH+]1  236 ± 9  166 ± 2
[BH2-]=C1SC(=C)C2=[N+]1CC2>>BC1=NC2(CC2)C(=C)S1  137 ± 3  -47 ± 3
C/N=N/C(C)=C/N(C)C#N>>CN=[N+]=C(C)C(C)N=C=[N-]  288 ± 3  133 ± 9